Computed reactions, easiest found (gas phase, electronic energies; reactants and products apart; closed-shell steps only)

Reactions of C[C@H]1C[C@H]1[C@@H](C)SN
  C=C(CC)C(C)SN   Ea = 285 ± 9 kJ/mol, reaction energy -30 ± 2 kJ/mol
  C=C(C)CC(C)SN   Ea = 298 ± 9 kJ/mol, reaction energy -32 ± 2 kJ/mol

* * *

Reactions of O=C1CCC(S)N1
  O=C1CCC([S-])[NH2+]1   Ea = 187 ± 2 kJ/mol, reaction energy 156 ± 2 kJ/mol
  O=C1CCC=N1.S   Ea = 219 ± 2 kJ/mol, reaction energy 106 ± 2 kJ/mol
  OC1=[NH+]C([S-])CC1   Ea = 219 ± 2 kJ/mol, reaction energy 160 ± 2 kJ/mol
  OC1=NC(S)CC1   Ea = 221 ± 2 kJ/mol, reaction energy 47 ± 2 kJ/mol
  N=CCCC(=O)S   Ea = 223 ± 2 kJ/mol, reaction energy 86 ± 2 kJ/mol
  O=C1CC=CN1.S   Ea = 239 ± 2 kJ/mol, reaction energy 84 ± 2 kJ/mol
  OC1=CCC(S)N1   Ea = 326 ± 2 kJ/mol, reaction energy 109 ± 2 kJ/mol
  CCC(=O)NC=S   Ea = 337 ± 2 kJ/mol, reaction energy 23 ± 2 kJ/mol

* * *

Reactions of C=N[Si]1(C)CO1.CC1C=NPO1
  C[C@H]1OP=N[C@@H]1CN[Si@]1(C)CO1   Ea = 74 ± 4 kJ/mol, reaction energy -177 ± 4 kJ/mol

* * *

Reactions of CCCC1=C=CSC=C1
  C#C/C(=C\C=S)CCC   Ea = 79 ± 3 kJ/mol, reaction energy -6 ± 3 kJ/mol
  CCCC1=CC2SC=C12   Ea = 256 ± 3 kJ/mol, reaction energy 92 ± 3 kJ/mol
  C#C.CCCC#CC=S   Ea = 270 ± 3 kJ/mol, reaction energy 182 ± 3 kJ/mol
  CCCC1=CCSC#C1   Ea = 287 ± 3 kJ/mol, reaction energy 92 ± 3 kJ/mol
  CC/C=C1/C2=CSCC21   Ea = 395 ± 9 kJ/mol, reaction energy 85 ± 3 kJ/mol

* * *

Reactions of C#CC(O)(CS)C(=S)S
  C#CC(O)=C(S)S.C=S   Ea = 150 ± 3 kJ/mol, reaction energy 122 ± 3 kJ/mol
  C=C=C(O)CS.S=C=S   Ea = 152 ± 3 kJ/mol, reaction energy -32 ± 3 kJ/mol
  C=C=C(O)C(=S)S.C=S   Ea = 161 ± 3 kJ/mol, reaction energy 102 ± 3 kJ/mol
  OC1(C(=S)S)C=CSC1   Ea = 236 ± 3 kJ/mol, reaction energy -152 ± 3 kJ/mol
  C#CC(O)C(=S)S.C=S   Ea = 414 ± 3 kJ/mol, reaction energy 123 ± 3 kJ/mol

* * *

Reactions of C=CC(P)CC.O=C(O)C1=CN(O)O1
  CCC(P)CCOC(=O)C1=CN(O)O1   Ea = 166 ± 4 kJ/mol, reaction energy -59 ± 4 kJ/mol

* * *

Reactions of C/C=C/[C@](C)(CN)[C@@H](C)O
  CC/C=C(\C)CN.CC=O   Ea = 202 ± 3 kJ/mol, reaction energy 66 ± 3 kJ/mol
  CC[C@@H]1O[C@H](C)[C@@]1(C)CN   Ea = 296 ± 3 kJ/mol, reaction energy 28 ± 3 kJ/mol
  C/C=C/C(C)CN.CC=O   Ea = 380 ± 3 kJ/mol, reaction energy 63 ± 3 kJ/mol
  C.C/C=C/C(C)(C=O)CN   Ea = 389 ± 3 kJ/mol, reaction energy 47 ± 3 kJ/mol
  C/C=C/[C@@H](C)[C@@H](C)O.C=N   Ea = 416 ± 3 kJ/mol, reaction energy 97 ± 3 kJ/mol

* * *

Reactions of COSC(=O)C(N)(F)S
  COSC(=O)C(N)=S.F   Ea = 121 ± 3 kJ/mol, reaction energy -29 ± 3 kJ/mol
  COS[C@]1(O)S[C@]1(N)F   Ea = 125 ± 3 kJ/mol, reaction energy 61 ± 3 kJ/mol
  COSC(=O)C([NH3+])(F)[S-]   Ea = 129 ± 3 kJ/mol, reaction energy 63 ± 3 kJ/mol
  COSC(=O)C(=N)S.F   Ea = 137 ± 3 kJ/mol, reaction energy 22 ± 3 kJ/mol
  COS.NC1(F)SC1=O   Ea = 191 ± 3 kJ/mol, reaction energy 154 ± 3 kJ/mol
  COSC(=O)C(=N)F.S   Ea = 224 ± 3 kJ/mol, reaction energy 59 ± 3 kJ/mol